[1,3] hydrogen shift: 6 computed examples (gas phase, no zero-point energy; closed-shell steps only; ±3 kJ/mol)

barrier in kJ/mol
- COON(C(C)=O)C(N)=O → COON(C(=N)O)C(C)=O: 212
- CC/C(=C\O)NCN → CC/C(CO)=N\CN: 246
- C=C(CF)CCN(N)S → C=C(CF)CCN([NH3+])[S-]: 135
- NC1=CC[C@@H](O)C[C@H]1N → N=C1CC[C@@H](O)C[C@H]1N: 293
- CC(C=O)NC=S → C/C(=C\O)NC=S: 301
- CN(C)/C=C\CO → C[N+](C)=CCC[O-]: 236